Computed reactions, easiest found (electronic energies, gas phase; ±0.4 kcal/mol)

reaction, reaction energy, barrier (kcal/mol)
C=C/C(=C/C)C(=C)OCC>>C=CC(C=C)=C(C)OCC  +4.0  41.8
C=C/C(=C/C)C(=C)OCC>>C=C(OCC)C1=CCC1C  +5.5  45.7